[3,3] sigmatropic shift: 6 computed examples (gas phase, electronic energies; machine-learned potential, ±3 kJ/mol)

reaction energy, barrier in kJ/mol
- C#CC(=O)OC#COC → COC(=C=O)C=C=C=O: -149, 81
- C=C(N)OC(/C=C/C)CO → CC(/C=C/CO)CC(N)=O: -131, 110
- C=C=NC1(P)C=CC1(N)N → N#CCC1C=C(P)C1(N)N: -141, 110
- C=COC(N)C(=C)C → C/C(=C/N)CCC=O: -65, 113
- CC1(F)N=NCPC1=C=O → C=NN1C(=O)C(=P)C1(C)F: 3, 177
- C[C@@]1(N)S[C@@H]2C=C[C@H]1C2 → C[C@]1([S-])[NH2+][C@H]2C=CC[C@H]21: 129, 198